Calculated relative energies of isomers, kcal/mol (gas phase, no zero-point energy; best shapes found; machine-learned potential, ±0.6 kcal/mol)

isomer,energy
C=CC1(C(C)C)OC1=C,0.0
C#CC(O)(C=C)C(C)C,0.6
C#C[C@@]1(C(C)C)O[C@@H]1C,6.3

isomer,energy
C=C(N)C(=C)C(C)S,0.0
C[C@@H](S)[C@@H]1CCC1=N,1.3
CC(S)C1=C(N)CC1,4.7
CCC(=C=N)C(C)S,6.8

isomer,energy
C=CC1=C(C)C(=O)C1N,0.0
CC(=C=O)/C=C/CC=N,3.6
CC1=C=CCC(N)C1=O,20.7
C[C@@]12[C-]=CC[C@@H]([NH2+]1)C2=O,62.2

isomer,energy
C[C@H](S)[C@H](Br)CC(S)S,0.0
C[C@@H](CC(S)S)[C@H](S)Br,3.0
C[C@H]([C@H](S)Br)[C@@H](S)CS,5.2

isomer,energy
C[C@H]1CC[C@]2(C1)N[C@@H]2N,0.0
CC[C@]12CCCN1[C@@H]2N,2.4
C=CCC(N)(C=N)CC,4.4
C=CC/C(=C\C)C(N)N,8.8
C=CC[C@@]1(CC)N[C@@H]1N,17.1

isomer,energy
COCC1(F)N=CNO1,0.0
COC/C(F)=N\C=[NH+]/[O-],18.1
COCC1(F)N=C[N-][OH+]1,32.8